Calculated relative energies of isomers, kcal/mol (gas phase, electronic energies; best shapes found; machine-learned potential, ±0.6 kcal/mol)

C=C=C1C(=O)C(=N)CC1N  0.0
N=C1C=C=C(C=O)C(N)C1  22.6
C#CC(=C=O)C(N)CC=N  23.5
N[C@@H]1C[C@H]2C=C=C1C(=O)N2  28.2
C#C[C@@]1(C=O)[C@H](N)[C@H]1C=N  29.0

---

C/C(N)=C/CC(=S)Br  0.0
C=CC(C)(N)C(=S)Br  8.3
C[C@@H]1N[C@@]1(C)C(=S)Br  13.2
C[C@@]1(N)[C@H]2CS[C@]21Br  20.2
CC1(N)C=C[SH+][C-]1Br  55.0

---

C=CC(S)N/C=C\c1cccs1  0.0
C=CC(S)/N=C/C=C1\CC=CS1  15.7
C=CC([S-])[NH2+]/C=C\c1cccs1  24.1

---

CC1CNC=C1B(O)O  0.0
OB(O)C1C=NCCC1  4.2
OB(O)CC1C=CCN1  4.3
C=CC/N=C/CB(O)O  14.0
C=CCC(C=N)B(O)O  16.8
C=CCN/C=C/B(O)O  17.8